Reactions found by calculation (electronic energies, gas phase; products apart)

CC[C@:1](OC)([F:2])[C@H:3](C)C=O>>CC/[C:1](OC)=[C:3](\C)C=O.[FH:2]
broken C1–F2, C3–H4; formed F2–H4
barrier 2.12 ± 0.03 eV   ΔE = 0.73 ± 0.03 eV

CC[C@@](F)(OC)[C@H:1](C)C=[O:2]>>CCC(F)(OC)/[C:1](C)=C/[OH:2]
broken C1–H3; formed O2–H3
barrier 3.15 ± 0.03 eV   ΔE = 0.27 ± 0.03 eV

CC[C@@](F)(O[CH3:1])[C@H](C)[CH:2]=[O:3]>>CC[C@@]1(F)O[CH2:1][C@H:2]([OH:3])[C@H]1C
broken C1–H4; formed C1–C2, O3–H4
barrier 3.53 ± 0.03 eV   ΔE = -0.58 ± 0.03 eV

CC[C@@](F)(OC)[C@H:1]([CH3:2])[CH:3]=O>>CCC(F)(OC)[CH:1]=[CH2:2].O=[CH2:3]
broken C1–C3, C2–H4; formed C3–H4
barrier 3.75 ± 0.03 eV   ΔE = 1.41 ± 0.03 eV

* * *

C=[C:1]=[C:2](N)CC[CH2:3]C>>C=[CH:1][C@:2]1(N)CC[C@H:3]1C
broken C3–H4; formed C1–H4, C2–C3
barrier 1.99 ± 0.09 eV   ΔE = -0.30 ± 0.02 eV

C=[C:1]=[C:2](N)CC[CH2:3]C>>C=[CH:1][C@:2]1(N)CC[C@@H:3]1C
broken C3–H4; formed C1–H4, C2–C3
barrier 2.00 ± 0.09 eV   ΔE = -0.31 ± 0.02 eV

C=[C:1]=C(CCCC)[NH2:2]>>C=[CH:1]C(CCCC)=[NH:2]
broken N2–H3; formed C1–H3
barrier 2.22 ± 0.02 eV   ΔE = -0.78 ± 0.02 eV